[1,4] hydrogen shift, calculated (electronic energies, gas phase; closed-shell steps only)

(reaction energy; kcal/mol)
CN(N)C(=O)C(C)(O)O → C/[N+]([NH-])=C(/O)C(C)(O)O: 32.6 ± 0.6
C[SiH](C)C(O)C#CNS → C[SiH](C)C(O)C=C=[NH+][S-]: 4.0 ± 0.6
CSC1CC1=[N+]([O-])[O-] → CSC1=C(N([O-])O)C1: 32.9 ± 0.6
CSN/C(C)=C(/O)N=N → CSN/C(C)=C(/[O-])N=[NH2+]: 5.1 ± 0.6
CCC(=O)C1=CB(C)CC1 → CCC(=[OH+])C1=CC[B-](C)=C1: 45.6 ± 2.1
CCC(C)(C#CNN)CO → CCC(C)(/C=[C-]/[NH+]=N)CO: 17.4 ± 0.7
CSC1CC1=[N+]([O-])[O-] → CSC1C=C1N([O-])O: 35.5 ± 0.6
CC#C/C(=C/CC)PN → CC#CC(CCC)=[PH]=N: 22.9 ± 0.6
C/C(N=N)=C(\C)OCS → CC(=[N+]=N)C(C)OC[S-]: 40.7 ± 2.1
C=c1c(=C=O)nc(C)n1N → CC1=NC(=C=O)C(C)=[N+]1[NH-]: 8.8 ± 0.7